Calculated reaction path (electronic energies, gas phase; from a machine-learned potential, ±0.4 kcal/mol)

FCC1CP[SiH2]1 → C=CCP[SiH2]F

Start (Å)
F 1.62 1.60 1.27
C 0.28 1.34 1.01
C 0.17 0.37 -0.14
C -1.26 -0.15 -0.41
P -0.97 -1.85 -1.20
Si 0.89 -1.37 -0.01
H -0.16 0.92 1.92
H -0.20 2.29 0.79
H 0.55 0.83 -1.05
H -1.89 0.50 -1.01
H -1.79 -0.34 0.53
H -0.36 -1.32 -2.37
H 2.23 -1.66 -0.55
H 0.77 -1.89 1.37

Saddle point (Å), 26.8 kcal/mol above the start
F 1.74 0.41 1.21
C 0.30 1.36 0.80
C -0.17 0.60 -0.30
C -1.43 -0.24 -0.34
P -0.79 -1.86 -1.08
Si 0.96 -1.00 0.17
H -0.21 1.29 1.75
H 0.89 2.25 0.66
H 0.15 0.95 -1.27
H -2.25 0.21 -0.90
H -1.79 -0.46 0.67
H -0.37 -1.24 -2.28
H 2.27 -1.37 -0.38
H 0.58 -1.63 1.44

Product (Å), -39.2 kcal/mol from the start
F 2.38 -0.21 -0.06
C -0.43 1.68 0.96
C -0.56 1.10 -0.23
C -1.35 -0.14 -0.47
P -0.36 -1.63 -1.02
Si 1.44 -1.44 0.29
H -0.92 1.28 1.84
H 0.18 2.56 1.09
H -0.05 1.52 -1.09
H -2.11 0.01 -1.25
H -1.88 -0.44 0.43
H 0.28 -1.05 -2.14
H 2.26 -2.65 0.12
H 1.00 -1.31 1.69

Changing bonds at start, saddle and product (Å; atoms numbered as listed): F1-C2 1.39, 1.78, 3.53; C3-Si6 1.89, 2.01, 3.28; F1-Si6 3.32, 1.91, 1.59